Easiest reactions found, calculated (gas phase, electronic energies; products apart; closed-shell steps only)

Reactions of COC(=C=CO)N(O)[SiH2]C

| product | reaction energy (kJ/mol) | barrier (kJ/mol) | kind |
|---|---|---|---|
| CO[C-](/C=C\O)/[N+](O)=[SiH]/C | 67 ± 3 | 137 ± 3 | [1,4] hydrogen shift |
| COC(=C=C[O-])[NH+](O)[SiH2]C | 104 ± 3 | 139 ± 3 | [1,5] hydrogen shift |
| COC(=C=CO)N[SiH](C)O | -362 ± 3 | 166 ± 3 |  |
| CO.C[SiH2]N(O)C#CC=O | 68 ± 3 | 185 ± 3 | loss of methanol |
| CO/C(C#CO)=N\[SiH2]C.O | -98 ± 3 | 186 ± 9 | loss of water |
| C=O.C[SiH2]N(O)C#CCO | 98 ± 3 | 227 ± 3 | loss of formaldehyde |

Reactions of O=C=C=N/C(O)=C1/CO1

| product | reaction energy (kJ/mol) | barrier (kJ/mol) | kind |
|---|---|---|---|
| C=c1oc(=C=O)nc1O | -264 ± 3 | 67 ± 4 | [1,5] shift of a group |
| N#CC=O.O=C=C1CO1 | -19 ± 3 | 92 ± 3 |  |

Reactions of C[SiH2]O/C=N/N

| product | reaction energy (kJ/mol) | barrier (kJ/mol) | kind |
|---|---|---|---|
| C[SiH2]N(N)C=O | -13 ± 2 | 62 ± 2 | [1,3] shift of a group |
| C[SiH2]O/[C-]=N/[NH3+] | 208 ± 2 | 230 ± 2 | [1,3] hydrogen shift |

Reactions of NCC1CN=NC1

| product | reaction energy (kJ/mol) | barrier (kJ/mol) | kind |
|---|---|---|---|
| C1NN2CC1CN2 | 92 ± 2 | 268 ± 2 |  |
| NCC1[CH-][NH+]=NC1 | 96 ± 2 | 287 ± 2 | [1,2] hydrogen shift |
| C=C1CN=NC1.N | 66 ± 2 | 288 ± 2 | loss of ammonia |
| CC1CN=NNC1 | 42 ± 2 | 351 ± 9 |  |
| C1CN=NC1.C=N | 95 ± 2 | 441 ± 2 |  |

Reactions of C=C(C)NC(F)(CC=O)N=S

| product | reaction energy (kJ/mol) | barrier (kJ/mol) | kind |
|---|---|---|---|
| CC(=N)CS/N=C(/F)CC=O | -103 ± 9 | 63 ± 9 | [3,3] sigmatropic shift |
| C=COS/N=C(/F)NC(=C)C | 0 ± 9 | 110 ± 9 | [3,3] sigmatropic shift |
| CC1(C)NC(F)(N=S)C=CO1 | -42 ± 9 | 150 ± 9 |  |
| C=C(C)N/C(CC=O)=[N+](\F)[S-] | 123 ± 9 | 184 ± 9 | [1,2] shift of a group |
| CC(C)=N.O=C/C=C(/F)N=S | 64 ± 9 | 221 ± 9 |  |